Calculated start, saddle point and product (gas phase, no zero-point energy; from a machine-learned potential, ±1.3 kcal/mol)

COO/C(C)=C1/CCC2=C1C2 → COC1(C(C)=O)CCC2=C1C2 ([1,3] shift of a group)

23
reactant, positions in Å
C -3.00 1.79 -1.37
O -2.35 1.19 -0.27
O -1.38 0.28 -0.92
C -0.81 -0.47 0.07
C -1.74 -1.19 0.98
C 0.53 -0.58 0.03
C 1.41 -1.51 0.87
C 2.79 -0.79 0.88
C 2.71 0.05 -0.37
C 1.46 0.17 -0.80
C 2.28 1.42 -0.82
H -3.70 2.50 -0.92
H -3.54 1.05 -1.96
H -2.29 2.33 -2.00
H -2.35 -0.49 1.54
H -2.41 -1.83 0.40
H -1.19 -1.81 1.68
H 1.51 -2.48 0.36
H 1.03 -1.70 1.86
H 3.64 -1.48 0.91
H 2.88 -0.13 1.74
H 2.09 2.20 -0.08
H 2.66 1.79 -1.76

23
transition state, 8.8 kcal/mol above the reactant
C -2.18 2.43 -1.02
O -1.65 1.61 -0.03
O -1.57 -0.07 -0.98
C -1.00 -0.87 -0.17
C -1.85 -1.66 0.77
C 0.40 -0.90 -0.15
C 1.31 -1.65 0.81
C 2.51 -0.67 0.98
C 2.43 0.12 -0.30
C 1.25 -0.03 -0.90
C 1.84 1.34 -0.97
H -2.24 3.43 -0.57
H -3.19 2.12 -1.31
H -1.54 2.48 -1.90
H -2.30 -0.98 1.50
H -2.66 -2.12 0.22
H -1.30 -2.43 1.30
H 1.65 -2.59 0.37
H 0.83 -1.88 1.75
H 3.47 -1.17 1.14
H 2.34 0.00 1.82
H 1.39 2.14 -0.38
H 2.29 1.66 -1.90

23
product, -64.7 kcal/mol relative to the reactant
C -1.54 1.61 0.06
O -0.61 0.79 0.75
O -1.11 -1.26 -1.93
C -1.08 -1.08 -0.73
C -2.05 -1.75 0.22
C -0.01 -0.19 -0.09
C 0.95 -1.02 0.80
C 2.28 -0.24 0.77
C 2.18 0.45 -0.57
C 0.96 0.45 -1.05
C 1.73 1.74 -1.16
H -1.80 2.42 0.73
H -2.45 1.05 -0.19
H -1.11 2.01 -0.86
H -2.32 -1.08 1.03
H -2.93 -2.07 -0.33
H -1.56 -2.62 0.65
H 1.10 -2.00 0.34
H 0.55 -1.17 1.80
H 3.16 -0.87 0.89
H 2.31 0.53 1.55
H 1.48 2.57 -0.49
H 2.10 2.04 -2.12

Bond lengths, start to saddle to product (Å; atoms in order): O2–O3 1.48, 1.93, 3.40; O2–C6 3.40, 3.24, 1.42